Isomers by computed energy, kcal/mol (electronic energies, gas phase; best shapes found; from a machine-learned potential, ±0.6 kcal/mol)

CC(C=O)[Si]1(C)CC1 < C[Si]1(CCC=O)CC1 < C=C[Si@@H](C)[C@@H]1C[C@H]1O < C=CC(O)[Si]1(C)CC1 < C[Si]1([C@@H]2C[C@H]2O)CC1
0.0, 2.4, 11.0, 16.3, 18.5